Calculated reactions (electronic energies, gas phase; closed-shell steps only; from a machine-learned potential)

**CNN(/C=N/N=S)SS**

| product | barrier (kcal/mol) |
|---|---|
| CNN(/C=N/S#N)SS | 42.7 ± 2.1 |
| C=N.S=NN/C=N/SS | 48.1 ± 0.6 |
| C=N.S=NN/C=N\SS | 52.1 ± 0.6 |

---

**CCC1C=COC=C1O**

| product | barrier (kcal/mol) |
|---|---|
| C=C.OC1=CC=COC1 | 61.9 ± 0.4 |
| C=C.OC1=COCC=C1 | 68.7 ± 0.4 |
| CCC1=C(O)[C@@H]2O[C@@H]2C1 | 79.4 ± 0.4 |
| CC[C@@H]1C[C@@H]2O[C@@H]2C1=O | 92.2 ± 0.4 |
| CCC/C=C\OC=C=O | 93.9 ± 0.5 |

---

**C=C=NC(N)OC1CC1**

| product | barrier (kcal/mol) |
|---|---|
| CC#N.N=COC1CC1 | 20.6 ± 0.6 |
| C=C(CCC=O)/N=C/N | 39.6 ± 0.7 |
| C=C/N=C/N.O=C1CC1 | 44.9 ± 0.6 |
| C=C=N.N=COC1CC1 | 45.2 ± 0.6 |
| C=C/N=C\N.O=C1CC1 | 48.2 ± 0.6 |

---

**C1=C2NOC2=CS1**

| product | barrier (kcal/mol) |
|---|---|
| N=C1C=[S+]C=C1[O-] | 17.0 ± 2.1 |
| C1=[S+]C=C2O[N-]C12 | 61.1 ± 0.5 |